OCCC1C=CCC1 with 6 partners: lowest computed barriers found (gas phase, electronic energies; relative to separate molecules; from a machine-learned potential, ±0.7 kcal/mol)

formonitrile oxide: OCC[C@@H]1CC[C@@H]2ON=C[C@H]12, barrier 12.6 kcal/mol, ΔE -48.7 kcal/mol
methanethiol: CS[C@@H]1CCC[C@@H]1CCO, barrier 42.3 kcal/mol, ΔE -21.9 kcal/mol
phosphaethene: CPC1C=C(CCO)CC1, barrier 16.8 kcal/mol, ΔE -31.7 kcal/mol
hydrogen chloride: OCC[C@@H]1CCC[C@@H]1Cl, barrier 30.9 kcal/mol, ΔE -19.0 kcal/mol
dimethylborane: CB(C)[C@@H]1CC[C@H](CCO)C1, barrier 0.6 kcal/mol, ΔE -30.0 kcal/mol
vinyl alcohol: O=CC[C@@H]1CCC[C@H]1CCO, barrier 27.9 kcal/mol, ΔE -30.6 kcal/mol